Calculated reactions, lowest barriers found (electronic energies, gas phase; reactants and products apart; closed-shell steps only; from a machine-learned potential)

**C/C=C(/N)CNO**
  C/C=C(/N)C=N.O   barrier 58.9 ± 0.5 kcal/mol; ΔE -30.6 ± 0.5 kcal/mol

**C=C=C/C=C/O.FC=C1NN1**
  C=C1C=C[C@H](O)C2(NN2)[C@@H]1F   barrier 16.8 ± 0.8 kcal/mol; ΔE -77.3 ± 0.8 kcal/mol
  C=C1C=C[C@H](O)[C@@H](F)C12NN2   barrier 19.4 ± 0.8 kcal/mol; ΔE -75.9 ± 0.8 kcal/mol
  C=C=CC(C=O)C1(CF)NN1   barrier 27.2 ± 0.8 kcal/mol; ΔE -45.0 ± 0.8 kcal/mol
  O/C=C/C#CCC(F)C1NN1   barrier 40.3 ± 0.8 kcal/mol; ΔE -42.3 ± 0.8 kcal/mol

**CC1SCCCP1F**
  CC1P=CCCS1.F   barrier 71.6 ± 0.6 kcal/mol; ΔE 41.2 ± 0.6 kcal/mol
  CCP(F)CCC=S   barrier 75.9 ± 2.1 kcal/mol; ΔE 21.2 ± 0.6 kcal/mol
  C=CCP(F)C(C)S   barrier 78.1 ± 2.1 kcal/mol; ΔE 21.3 ± 0.6 kcal/mol
  C[C@H]1CP(F)[C@H](C)S1   barrier 96.0 ± 0.6 kcal/mol; ΔE 0.0 ± 0.6 kcal/mol
  FP1CCCSCC1   barrier 102.0 ± 0.6 kcal/mol; ΔE 6.7 ± 0.6 kcal/mol

**C/C=C/C(N)=C=C(C)Cl**
  C=C(Cl)C1=C(N)C1CC   barrier 60.9 ± 0.7 kcal/mol; ΔE 16.4 ± 0.6 kcal/mol
  C=C[C@H]1C(N)=C1[C@@H](C)Cl   barrier 63.5 ± 0.6 kcal/mol; ΔE 19.0 ± 0.6 kcal/mol
  CCC1C(=N)/C1=C(\C)Cl   barrier 71.8 ± 2.1 kcal/mol; ΔE 13.9 ± 0.6 kcal/mol